Lowest calculated barriers found (gas phase, no zero-point energy; relative to separate molecules; products apart, ions in contact; machine-learned potential)

# COC1(SC#N)NO1

| product | reaction energy (kcal/mol) | barrier (kcal/mol) |
|---|---|---|
| COC(=O)NSC#N | -66 ± 1 | 32 ± 2 |
| COC(=O)NN=C=S | -53 ± 1 | 33 ± 1 |
| CO/C(=N/O)SC#N | -18 ± 1 | 55 ± 1 |

# CNSC#N

| product | reaction energy (kcal/mol) | barrier (kcal/mol) |
|---|---|---|
| C=N.N=C=S | 6 ± 1 | 45 ± 1 |
| C#N.C=[NH+][S-] | 28 ± 1 | 52 ± 1 |
| NCN=C=S | -16 ± 1 | 68 ± 1 |
| CN=S.[C-]#[NH+] | 52 ± 2 | 71 ± 2 |

# NOO[C@@H]1O[C@@H]1NO

| product | reaction energy (kcal/mol) | barrier (kcal/mol) |
|---|---|---|
| N[O-].O=CO/C=[NH+]/O | -23 ± 2 | 5 ± 2 |
| NOOC(O)/C=N/O | -27 ± 1 | 29 ± 1 |

# C#CCCOP(=O)(O)O.C=[N+](C)[O-]

| product | reaction energy (kcal/mol) | barrier (kcal/mol) |
|---|---|---|
| CN1CC(CCOP(=O)(O)O)=CO1 | -44 ± 1 | 19 ± 1 |

# C=CC(=N)S/C(O)=C(/Cl)CO

| product | reaction energy (kcal/mol) | barrier (kcal/mol) |
|---|---|---|
| N=C=CCC(Cl)(CO)C(O)=S | -4 ± 1 | 34 ± 1 |
| C[C@@H]1C(=N)SC(=O)[C@@]1(Cl)CO | -37 ± 1 | 39 ± 1 |
| N=C1CCC(Cl)(CO)C(=O)S1 | -34 ± 1 | 46 ± 1 |

# N=C1OC1CO.O=C1CPC1=O

| product | reaction energy (kcal/mol) | barrier (kcal/mol) |
|---|---|---|
| N=C1O[C@@H]1CO[C@@]1(O)CPC1=O | -12 ± 1 | 36 ± 1 |